Isomers, calculated energies in kJ/mol (electronic energies, gas phase; best shapes found; ±3 kJ/mol)

| isomer | energy |
|---|---|
| CB1OCNC(C)=C1C | 0 |
| C=N/C(C)=C(/C)B(C)O | 45 |
| C[B-]1=C(C)C(C)[NH+]=CO1 | 136 |
| C=C1[NH2+]CO[B-](C)=C1C | 192 |

| isomer | energy |
|---|---|
| SC1=C[C@@H]2C=C[C@H]1C2 | 0 |
| S=C=CC1CC=CC1 | 2 |
| SC#CC1CC=CC1 | 53 |
| C=CC1CC=C=C1S | 229 |
| S[C][C@@]12[C@H]3C[C@@H]1[C@@H]2C3 | 299 |

| isomer | energy |
|---|---|
| C=C(/C(F)=N\C)C(C)(C)O | 0 |
| CC(C)(O)C1(C)CN=C1F | 3 |
| C/N=C(\F)[C@@]1(C)C[C@@]1(C)O | 4 |
| C=N/C(F)=C(\C)C(C)(C)O | 10 |
| C/N=C(\F)C1(C)OC1(C)C | 24 |

| isomer | energy |
|---|---|
| CN1CC=C(F)C(C)(C)C1=O | 0 |
| COC1=NCC=C(F)C1(C)C | 69 |
| CO[C@@]12N=CC[C@]1(F)C2(C)C | 178 |
| COC1=[NH+][CH-]C=C(F)C1(C)C | 230 |

| isomer | energy |
|---|---|
| FC(F)(F)OC1CSCS1 | 0 |
| FC(F)(F)O/C=C\SCS | 80 |
| [CH2-][S+]1SCC1OC(F)(F)F | 185 |

| isomer | energy |
|---|---|
| C=C1CC(CC)CN1 | 0 |
| C=C(C/C=C\C)NC | 69 |
| CCC1CC(=NC)C1 | 74 |